Computed reactant, transition state and product (gas phase, no zero-point energy; from a machine-learned potential, ±0.5 kcal/mol)

C=C=CNC(=N)O → C=C=CNC(N)=O ([1,3] hydrogen shift)

Reactant (Å):
C -3.06 0.10 -0.61
C -1.81 -0.17 -0.33
C -0.57 -0.47 -0.05
N 0.45 0.47 0.08
C 1.75 0.16 0.37
N 2.33 -0.96 0.54
O 2.46 1.30 0.48
H -3.78 0.30 0.18
H -3.42 0.15 -1.63
H -0.28 -1.50 0.09
H 0.23 1.44 0.00
H 1.70 -1.75 0.43
H 3.36 1.02 0.68

Transition state (Å), 32.3 kcal/mol above it:
C -3.09 0.03 -0.60
C -1.83 -0.17 -0.33
C -0.57 -0.40 -0.05
N 0.40 0.61 0.08
C 1.70 0.38 0.35
N 2.36 -0.73 0.53
O 2.54 1.35 0.47
H -3.81 0.18 0.19
H -3.45 0.06 -1.62
H -0.20 -1.40 0.10
H 0.13 1.57 -0.03
H 1.98 -1.67 0.47
H 3.22 0.26 0.65

Product (Å), at -14.2 kcal/mol:
C -3.01 -0.18 -0.57
C -1.76 -0.25 -0.20
C -0.52 -0.32 0.22
N 0.38 0.76 0.17
C 1.74 0.69 0.33
N 2.26 -0.59 0.38
O 2.42 1.68 0.46
H -3.78 0.14 0.12
H -3.32 -0.46 -1.57
H -0.15 -1.22 0.67
H 0.02 1.69 0.09
H 1.84 -1.29 -0.20
H 3.27 -0.58 0.34

Changing bonds at start, saddle and product (Å; atoms numbered as listed): O7-H13 0.96, 1.31, 2.42; N6-H13 2.24, 1.32, 1.01